Addition, calculated reaction energy (gas phase, electronic energies; relative to separate molecules; closed-shell steps only; machine-learned potential)

(reaction energy; kJ/mol)
C=C1C(=O)C1C.NC=C=NON1NO1>>CC1C(O)=C1C/C(C=N)=N/ON1NO1  -160 ± 4
ClC1CC=NS1.FC1=[O+]C[BH-]1Cl>>FC1OC[B-]1(Cl)[S+]1N=CCC1Cl  -101 ± 4
ClCC1=CON1.S=NC1C=C1S>>SC1=C[C@@H]1NS[C@@H]1ON/C1=C/Cl  -144 ± 9
BrC#CC1=CC1.CC1NC1(C)C>>CC1[NH+](/C(Br)=[C-]\C2=CC2)C1(C)C  +34 ± 4
O=CC(=S)N=O.OCOC#CCl>>O=N/C(=C/O)SOCOC#CCl  -44 ± 9
C=C(C#N)CCl.CNC(=O)S>>C=C(CCl)C(=N)OC(=S)NC  -8 ± 3
C=C(C#N)CCl.CNC(=O)S>>CNC(=S)OC(C)(C#N)CCl  -35 ± 3
C=C1OCS1.COC1=C2CC21>>CO[C@@]1([C@]2(C)OCS2)C2=C[C@@H]21  -82 ± 3
C=CP.N/C=C(\F)CN>>N/C=C(\F)C(N)CCP  -104 ± 3
CC([SiH3])C#N.CCC/N=C\Cl>>CC/C=N/[C@@H](Cl)C(=N)[C@H](C)[SiH3]  -25 ± 3
Cc1ccoc1O.O/C(F)=C\CS>>CC1=C(O)OC(SC/C=C(\O)F)C1  -48 ± 4
CC([SiH3])C#N.CCC/N=C\Cl>>CCCN(CCl)[SiH2]C(C)C#N  -164 ± 3
C=CP.N/C=C(\F)CN>>N/C=C(\F)CNCCP  -75 ± 3
CCOCC.CNC1=CN1C>>CCO[C@@H](C)[C@@]1(NC)CN1C  -244 ± 3
N#C[C@@H]1C[C@@H]1N.O=C(O)C1NO1>>N[C@H]1CC1=C=NC(O)(O)[C@@H]1NO1  +147 ± 4